Calculated reactions, lowest barriers found (gas phase, no zero-point energy; reactants and products apart; closed-shell steps only; machine-learned potential, ±0.6 kcal/mol)

Start: C/C=C\CCl.C=CO
→ C=CC(C)CC=O.Cl: barrier 27.5 kcal/mol   reaction energy -14.1 kcal/mol
→ CCC(CCl)CC=O: barrier 30.1 kcal/mol   reaction energy -34.0 kcal/mol  (addition)
→ C[C@H](/C=C/Cl)[C@@H](C)O: barrier 37.8 kcal/mol   reaction energy -23.9 kcal/mol  (addition)
→ C=C[C@@H](CCl)[C@H](C)O: barrier 42.9 kcal/mol   reaction energy -23.8 kcal/mol  (addition)


Start: C=CO.CC/C=C/CCl
→ CCC(CC=O)CCCl: barrier 29.5 kcal/mol   reaction energy -30.7 kcal/mol  (addition)
→ CCCC(CCl)CC=O: barrier 29.6 kcal/mol   reaction energy -32.2 kcal/mol  (addition)
→ C/C=C/[C@@H](CCl)[C@@H](C)O: barrier 36.1 kcal/mol   reaction energy -23.5 kcal/mol  (addition)
→ C/C=C\[C@@H](CCl)[C@@H](C)O: barrier 38.7 kcal/mol   reaction energy -22.5 kcal/mol  (addition)
→ C/C=C/C(CCl)CCO: barrier 39.8 kcal/mol   reaction energy -21.3 kcal/mol  (addition)
→ C=CC(/C=C\O)CC.Cl: barrier 44.4 kcal/mol   reaction energy -5.2 kcal/mol


Start: C=CO.O/C=C/CCl
→ C[C@@H](O)[C@H](C=O)CCl: barrier 20.7 kcal/mol   reaction energy -30.4 kcal/mol  (addition)
→ O=CCC(O)CCCl: barrier 28.1 kcal/mol   reaction energy -34.0 kcal/mol  (addition)
→ O=CC(CCl)CCO: barrier 34.7 kcal/mol   reaction energy -28.3 kcal/mol  (addition)
→ O=CCC(CO)CCl: barrier 36.0 kcal/mol   reaction energy -29.8 kcal/mol  (addition)
→ C[C@@H](O)[C@@H](O)/C=C\Cl: barrier 37.2 kcal/mol   reaction energy -23.0 kcal/mol  (addition)
→ OCCC(O)/C=C\Cl: barrier 41.8 kcal/mol   reaction energy -17.1 kcal/mol  (addition)


Start: C=CO.N#CC/C=C/CCl
→ N=C(CC=O)C/C=C/CCl: barrier 24.5 kcal/mol   reaction energy -15.0 kcal/mol  (addition)
→ N#CCC(CC=O)CCCl: barrier 28.5 kcal/mol   reaction energy -34.0 kcal/mol  (addition)
→ N#CCCC(CCl)CC=O: barrier 30.2 kcal/mol   reaction energy -33.0 kcal/mol  (addition)
→ CC(O)N=C=C/C=C/CCl: barrier 35.6 kcal/mol   reaction energy -0.3 kcal/mol  (addition)
→ C[C@@H](O)[C@H](/C=C\Cl)CC#N: barrier 37.1 kcal/mol   reaction energy -25.5 kcal/mol  (addition)
→ O=CC/N=C/C/C=C/CCl: barrier 47.1 kcal/mol   reaction energy -5.7 kcal/mol  (addition)
→ OCCN=C=C/C=C/CCl: barrier 48.9 kcal/mol   reaction energy 4.9 kcal/mol  (addition)


Start: C=CO.OB(O)/C=C/CCl
→ O=CCC(CCl)CB(O)O: barrier 26.2 kcal/mol   reaction energy -30.7 kcal/mol  (addition)
→ O=CCC(CCCl)B(O)O: barrier 27.2 kcal/mol   reaction energy -28.4 kcal/mol  (addition)
→ C=C[C@@H](C[C@H](O)Cl)B(O)O: barrier 43.1 kcal/mol   reaction energy -20.3 kcal/mol
→ OCCC(/C=C\Cl)B(O)O: barrier 43.1 kcal/mol   reaction energy -18.2 kcal/mol  (addition)
→ CC(O)OB(O)/C=C/CCl: barrier 45.2 kcal/mol   reaction energy -20.5 kcal/mol  (addition)
→ C=COC(CCl)CB(O)O: barrier 48.9 kcal/mol   reaction energy -14.7 kcal/mol  (addition)


Start: C=CO.[SiH3]/C=C\CCl
→ O=CCC(C[SiH3])CCl: barrier 25.5 kcal/mol   reaction energy -33.7 kcal/mol  (addition)
→ O=CCC([SiH3])CCCl: barrier 26.4 kcal/mol   reaction energy -31.0 kcal/mol  (addition)
→ OCCC([SiH3])/C=C/Cl: barrier 39.4 kcal/mol   reaction energy -20.1 kcal/mol  (addition)


Start: C=CO.ClC/C=C/C1CCC1
→ O=CCC(CCCl)C1CCC1: barrier 26.4 kcal/mol   reaction energy -31.8 kcal/mol  (addition)
→ C=COC(CCl)CC1CCC1: barrier 52.3 kcal/mol   reaction energy -15.4 kcal/mol  (addition)


Start: CC(C)/C=C/CCl.O
→ CC(C)C(O)CCCl: barrier 54.8 kcal/mol   reaction energy -13.9 kcal/mol  (addition)
→ CC(C)CC(O)CCl: barrier 60.9 kcal/mol   reaction energy -12.6 kcal/mol  (addition)


Start: CC(=O)O/C=C\CCl.O
→ CC(=O)O.O/C=C\CCl: barrier 41.7 kcal/mol   reaction energy -1.3 kcal/mol
→ CC(O)(O)O/C=C\CCl: barrier 43.7 kcal/mol   reaction energy 2.0 kcal/mol  (addition)
→ CC(=O)OC(O)CCCl: barrier 52.8 kcal/mol   reaction energy -23.2 kcal/mol  (addition)
→ CC(=O)OCC(O)CCl: barrier 62.4 kcal/mol   reaction energy -15.6 kcal/mol  (addition)


Start: FC(F)(F)O/C=C/CCl.O
→ OC(CCCl)OC(F)(F)F: barrier 53.7 kcal/mol   reaction energy -21.2 kcal/mol  (addition)
→ OC(CCl)COC(F)(F)F: barrier 59.0 kcal/mol   reaction energy -15.6 kcal/mol  (addition)


Start: CC(C)/C=C\CCl.O
→ CC(C)C(O)CCCl: barrier 56.3 kcal/mol   reaction energy -15.3 kcal/mol  (addition)
→ CC(C)CC(O)CCl: barrier 58.9 kcal/mol   reaction energy -14.0 kcal/mol  (addition)


Start: O.O=C(O)C/C=C\CCl
→ OC(O)(O)C/C=C\CCl: barrier 41.0 kcal/mol   reaction energy 1.0 kcal/mol  (addition)
→ O=C(O)CC(O)CCCl: barrier 52.8 kcal/mol   reaction energy -18.9 kcal/mol  (addition)